Computed activation energies (electronic energies, gas phase; relative to separate molecules; closed-shell steps only; from a machine-learned potential)

CS[C@@:2]([C@H](C)O)([O:1]C)[SH:3] → CS[C:2](C(C)O)=[S:3].C[OH:1] (loss of methanol): broken O1–C2, S3–H4; formed O1–H4; barrier 179 ± 3 kJ/mol

C/C(=C/O)[CH:1]([Cl:2])[PH:3]CO → CC(=C/O)/[CH:1]=[P:3]/CO.[ClH:2] (loss of hydrogen chloride): broken C1–Cl2, P3–H4; formed Cl2–H4; barrier 161 ± 3 kJ/mol

C/C(=C/O)C(Cl)[PH:1][CH2:2][OH:3] → C/C(=C/O)C(Cl)[P:1]=[CH2:2].[OH2:3] (loss of water): broken P1–H4, C2–O3; formed O3–H4; barrier 236 ± 3 kJ/mol

C[C:3](=C=[C:4]=CCN)[S:2][CH3:1] → C[C:3]#C/[CH:4]=C/CN.[CH2:1]=[S:2] (fragmentation): broken C1–H5, S2–C3; formed C4–H5; barrier 182 ± 3 kJ/mol

CSC(=C=C=[CH:2]CN)[CH3:1] → CSC(C#C[CH2:2]CN)=[CH2:1] ([1,5] hydrogen shift): broken C1–H3; formed C2–H3; barrier 266 ± 3 kJ/mol

CSC(C)=C=C=[CH:1]C[NH2:2] → CSC(C)=C=C=[C-:1]C[NH3+:2] ([1,3] hydrogen shift): broken C1–H3; formed N2–H3; barrier 275 ± 3 kJ/mol

CS[C:1](C)=C=C=[CH:2]C[NH2:3] → CS[C@H:1](C)C#C[C@@H:2]1C[NH:3]1 (rearrangement): broken N3–H4; formed C1–H4, C2–N3; barrier 280 ± 3 kJ/mol

CCC(=[CH2:1])[CH2:2][CH:3](C)[OH:4] → CCC([CH3:1])=[CH2:2].C[CH:3]=[O:4] (loss of acetaldehyde): broken C2–C3, O4–H5; formed C1–H5; barrier 187 ± 1 kJ/mol

C=C(CC)[CH2:1][CH:2](C)[OH:3] → C=C(CC)/[CH:1]=[CH:2]/C.[OH2:3] (loss of water): broken C1–H4, C2–O3; formed O3–H4; barrier 295 ± 1 kJ/mol

CC[C:2](CC(C)[OH:3])=[CH2:1] → CC[C@H:2]1C[C@H](C)[O:3][CH2:1]1 (rearrangement): broken O3–H4; formed C1–O3, C2–H4; barrier 333 ± 1 kJ/mol

C=[C:1](CC)[CH2:2][CH:3](C)[OH:4] → C=[C:1](CC)[OH:4].C[CH:3]=[CH2:2] (loss of propene): broken C1–C2, C3–O4; formed C1–O4; barrier 371 ± 2 kJ/mol

C[CH2:1][O:2]/[N:3]=C(/C=O)CO → C[CH:1]=[O:2].O=CC(CO)=[NH:3] (loss of acetaldehyde): broken C1–H4, O2–N3; formed N3–H4; barrier 252 ± 9 kJ/mol

O=C/[C:4](CO)=N/[O:3][CH2:2][CH3:1] → O=C[CH:4](CO)N=[O:3].[CH2:1]=[CH2:2] (loss of ethylene): broken C1–H5, C2–O3; formed C4–H5; barrier 272 ± 3 kJ/mol

C[CH2:1][O:2]/N=C(/C=O)[CH2:3]O → C[CH3:1].O=C/C(N=[O:2])=[CH:3]\O (loss of ethane): broken C1–O2, C3–H4; formed C1–H4; barrier 296 ± 3 kJ/mol

CCO/[N:1]=[C:2](\CO)[CH:3]=O → CCO[NH:1][C:2]CO.[O+]#[C-:3] (loss of carbon monoxide): broken C2–C3, C3–H4; formed N1–H4; barrier 296 ± 3 kJ/mol

CCO/[N:1]=[C:2](/C=O)C[OH:3] → CCO[NH:1][C:2]1(C=O)C[O:3]1 (rearrangement): broken O3–H4; formed N1–H4, C2–O3; barrier 368 ± 3 kJ/mol

CCO/N=[C:1](/C=O)[CH2:2][OH:3] → CCO/N=[CH:1]/C=O.[CH2:2]=[O:3] (loss of formaldehyde): broken C1–C2, O3–H4; formed C1–H4; barrier 376 ± 3 kJ/mol

C[CH2:1]C(C(=S)[CH:3]=[NH:4])=[O:2] → C/[CH:1]=C1/C(=S)[CH:3]([NH2:4])[O:2]1 (rearrangement): broken C1–H5; formed O2–C3, N4–H5; barrier 189 ± 2 kJ/mol

C[CH2:1][C:2](=O)[C:3](C=N)=[S:4] → C[CH2:1][C:3]1(C=N)[C:2](=O)[S:4]1 (rearrangement): broken C1–C2; formed C1–C3, C2–S4; barrier 201 ± 2 kJ/mol

CCC(C(=[S:2])[CH:3]=N)=[O:1] → CC/C(=C1\[S:2][C:3]1=N)[OH:1] (rearrangement): broken C3–H4; formed O1–H4, S2–C3; barrier 210 ± 9 kJ/mol

O=C(C[CH3:1])C(=S)[CH:2]=[NH:3] → O=C1C[CH2:1][CH:2]([NH2:3])C1=S (rearrangement): broken C1–H4; formed C1–C2, N3–H4; barrier 393 ± 2 kJ/mol

CN1CC2(C1)C[O:1][O:2]S2 → CN1CC(C[O-:1])([S+]=[O:2])C1 (ring opening): broken O1–O2; barrier 22 ± 3 kJ/mol

C[N:1]1[CH2:2]C2(COOS2)[CH2:3]1 → C/[N:1]=[CH:3]/C1([CH3:2])COOS1 (rearrangement): broken N1–C2, C3–H4; formed C2–H4; barrier 296 ± 9 kJ/mol

CC(C)C(O)[SH:1].CCS[CH:2](C)[SH:3] → CCS[C@H:2](C)[S:1][C@H](O)C(C)C.[SH2:3] (exchange): broken S1–H4, C2–S3; formed S1–C2, H4–S3; barrier 246 ± 9 kJ/mol

N#C[CH2:3][C:1]1([O-])C(CF)=CC(=O)C=[CH:2]1 → N#C[CH2:3][CH:2]1C=C([O-])C=C(CF)[C:1]1=O ([1,2] shift of a group): broken C1–C3; formed C2–C3; barrier 46 ± 4 kJ/mol

CCCC1=C(Cl)[O:1][CH:2]=[CH:3][O:4]1 → CCCC(C(Cl)=[O:1])=[O:4].[CH:2]#[CH:3] (retro-[4+2] cycloaddition): broken O1–C2, C3–O4; barrier 253 ± 3 kJ/mol

Cl[C:4]1=C([CH2:3][CH2:2][CH3:1])OC=CO1 → Cl[CH:4]1OC=COC1=[CH2:3].[CH2:1]=[CH2:2] (loss of ethylene): broken C1–H5, C2–C3; formed C4–H5; barrier 253 ± 3 kJ/mol

CCC[C:1]1=[C:2](Cl)[O:3]C=C[O:4]1 → C(C=[O:4])=[O:3].CCC[C:1]#[C:2]Cl (retro-[4+2] cycloaddition): broken C1–O4, C2–O3; barrier 309 ± 3 kJ/mol

CC[CH2:1][C:2]1=C(Cl)OC=C[O:3]1 → CC[CH:1]=[C:2]=C(Cl)O/C=C\[OH:3] (rearrangement): broken C1–H4, C2–O3; formed O3–H4; barrier 344 ± 3 kJ/mol

O=C=NC(O)C(=[NH:1])[OH:2] → O=C=NC(O)C([NH2:1])=[O:2] ([1,3] hydrogen shift): broken O2–H3; formed N1–H3; barrier 149 ± 2 kJ/mol

O=[C:4]=N[CH:3](O)[C:2](O)=[NH:1] → O=[C:4]1N=[C:3](O)[CH:2](O)[NH:1]1 (rearrangement): broken C3–H5; formed N1–C4, C2–H5; barrier 205 ± 2 kJ/mol

N=C(O)[CH:1]([OH:2])[N:3]=C=O → N=C(O)[CH:1]=[O:2].O=C=[NH:3] (loss of isocyanic acid): broken C1–N3, O2–H4; formed N3–H4; barrier 222 ± 2 kJ/mol

N=C(C(O)[N:2]=[C:3]=O)[OH:1] → N=C1C(O)[NH:2][C:3](=O)[O:1]1 (rearrangement): broken O1–H4; formed O1–C3, N2–H4; barrier 253 ± 2 kJ/mol

N=C(C(O)N=[C:2]=[O:3])[OH:1] → N=C1C(O)N=[C:2]([OH:3])[O:1]1 (rearrangement): broken O1–H4; formed O1–C2, O3–H4; barrier 258 ± 2 kJ/mol

O=C=NC(O)[C:2](=[NH:1])[OH:3] → O=C=NC(O)[C:2]#[N:1].[OH2:3] (loss of water): broken N1–H4, C2–O3; formed O3–H4; barrier 282 ± 2 kJ/mol

C=C[CH:1]([SH:2])[S:3]C → C=C[CH:1]=[S:2].C[SH:3] (loss of methanethiol): broken C1–S3, S2–H4; formed S3–H4; barrier 167 ± 2 kJ/mol

S[CH:2](C=[CH2:1])[S:3][CH3:4] → S/[CH:2]=C/[CH3:1].[S:3]=[CH2:4] (fragmentation): broken C2–S3, C4–H5; formed C1–H5; barrier 176 ± 2 kJ/mol

CSC([CH:2]=[CH2:1])[SH:3] → CS[C@H]1[C@@H:2]([CH3:1])[S:3]1 (rearrangement): broken S3–H4; formed C1–H4, C2–S3; barrier 222 ± 2 kJ/mol

CSC([CH:2]=[CH2:1])[SH:3] → CS[C@H]1[C@H:2]([CH3:1])[S:3]1 (rearrangement): broken S3–H4; formed C1–H4, C2–S3; barrier 236 ± 2 kJ/mol